Loss of acetone, calculated barrier and reaction energy (gas phase, electronic energies; products apart; closed-shell steps only; machine-learned potential, ±0.5 kcal/mol)

barrier, reaction energy in kcal/mol
- C=C=C(C=C)C(C)(C)O → C=C=CC=C.CC(C)=O: 80, 9
- C=COC(C)(C)NC → C=CNC.CC(C)=O: 55, 3
- CC[C@H]1C[C@@H]1C(C)(C)O → CC(C)=O.CCC1CC1: 83, 12
- C=C=C(C=C)C(C)(C)O → C=CC#CC.CC(C)=O: 42, 8